Calculated reactions (electronic energies, gas phase; relative to separate molecules; closed-shell steps only; machine-learned potential)

From C=C(Cl)C1C=N1.C=C(NN)SC

| product | barrier (kJ/mol) | kind |
|---|---|---|
| C=C(Cl)[C@@H]1N[C@@H]1C/C(=N/N)SC | 35 ± 4 | addition |
| C=C(Cl)[C@@H]1[C@@H](N)N1CC(=N)SC | 196 ± 9 |  |

* * *

From COC/[O+]=C(\C)OCC(=O)SC

| product | barrier (kJ/mol) | kind |
|---|---|---|
| C=O.CO/C(COC(C)=O)=[S+]\C | 282 ± 4 | loss of formaldehyde |